Computed reactions, easiest found (gas phase, electronic energies; products apart; ±0.7 kcal/mol)

**CCCOC(OCl)=C(C)C**
1. C=CC.CC(C)C(=O)OCl; barrier 39.7 kcal/mol   reaction energy -7.4 kcal/mol  (loss of propene)